Substitution at carbon, calculated (gas phase, electronic energies; relative to the pair in contact; products in contact; from a machine-learned potential, ±0.5 kcal/mol)

(barrier, reaction energy; kcal/mol)
CSCBr.[F-]>>CSCF.[Br-]  13.6  -26.9
FC(F)CBr.[F-]>>FCC(F)F.[Br-]  7.8  -29.2
CC(=O)OCBr.[Cl-]>>CC(=O)OCCl.[Br-]  11.7  -6.8
BrCC1CCC1.[OH-]>>OCC1CCC1.[Br-]  3.1  -48.2
NC(=O)CBr.[C-]#N>>[Br-].[C-]#[N+]CC(N)=O  22.8  -19.0
C=C[O-].CBr>>CCC=O.[Br-]  36.6  -51.5